Loss of hydrogen fluoride, calculated (electronic energies, gas phase; products apart; closed-shell steps only; from a machine-learned potential, ±0.6 kcal/mol)

(reaction energy; kcal/mol)
- ON(F)C[C@H]1C[C@@H]1Br → F.O=NC[C@H]1C[C@@H]1Br: -16
- CCC(F)CC[SiH3] → CC/C=C/C[SiH3].F: 14
- CCC(C)F → CC1CC1.F: 23
- CC[C@](C)(O)C=C=C[C@@H](N)F → CCC(C)(O)C=C=CC=N.F: 12
- C[C@@H](F)OC[C@H](C)O → C=COCC(C)O.F: 21
- O=C(S)CCF → C=CC(=O)S.F: 12
- CC1NCC(=O)C1(F)F → CC1=C(F)C(=O)CN1.F: 6
- CN1CC1(F)C(F)=C=S → CN1C=C1C(F)=C=S.F: 49
- CNCC(=N)F → CNCC#N.F: 5
- CCC(F)CC[SiH3] → C/C=C/CC[SiH3].F: 15
- CC[C@H](S)[C@@](C)(F)OC → CC/C(S)=C(/C)OC.F: 21
- O=C(S)CC(F)(F)F → F.O=C(S)C=C(F)F: 28
- NC(F)(P)/C(F)=C/CO → F.N=C(P)/C(F)=C/CO: 11
- CCSC(Cl)/C(Cl)=C(\N)F → CCSC(Cl)C(Cl)=C=N.F: 24
- C=C(C#CCN)C(C)(N)F → C=C(C#CCN)C(C)=N.F: 12
- CP1CN=C1CF → C=C1N=CP1C.F: 12
- ON(F)C[C@H]1C[C@@H]1Br → F.O/N=C/[C@H]1C[C@@H]1Br: -33
- COB(O)C(SC)C(=O)F → COB(O)C(=C=O)SC.F: 18